Addition, calculated (gas phase, no zero-point energy; relative to separate molecules; closed-shell steps only; machine-learned potential)

(reaction energy; eV)
C#CS.[SiH4] | [SiH3]C[C]S | -0.19 ± 0.01
C#Cc1cccs1.NO | NO/C=C/c1cccs1 | -1.34 ± 0.03
C#CN.C=COC | C#CNC(C)OC | -0.94 ± 0.02
C#C.CO | C=COC | -1.52 ± 0.01
N=C/C(O)=C/S.O=C(Cl)N1CN1 | OC(/C=N\C(O)(Cl)N1CN1)=C\S | -0.17 ± 0.04
C/C(=C\Br)NN.C=C1OC1S | C/C(=N/N)[C@@H](Br)[C@@]1(C)O[C@@H]1S | -1.96 ± 0.03
C#CP(C)C.c1ccoc1 | CP(C)#CCc1ccco1 | 0.56 ± 0.03
C#CP(C)C.C=P | C=P/C=C/P(C)C | -1.76 ± 0.02
C#CC#N.P | N=C=C=CP | -0.11 ± 0.02
Cc1cc(F)n[nH]1.Cc1o[nH]soc1F | C=C1ONSO[C@@]1(F)[C@H]1C(F)=NN[C@@H]1C | 0.11 ± 0.05